Computed reactions and their energies (gas phase, no zero-point energy; products apart; from a machine-learned potential, ±1.4 kJ/mol)

From C/C=C\C(C=O)OC

| product | reaction energy (kJ/mol) |
|---|---|
| C=C[C@H]1[C@@H](O)[C@H]1OC | 83 |
| C=O.CC/C=C/C=O | 16 |
| C=O.CC/C=C\C=O | 27 |
| COC1=CC(C)OC1 | -28 |
| C/C=C\C(=C/O)OC | 16 |
| CC=C=CC=O.CO | 89 |